Calculated barriers (gas phase, electronic energies; relative to separate molecules; closed-shell steps only; from a machine-learned potential)

From C1=COCO1.ClC1=C(Cl)B1
* ClC1=C(Cl)[C@H]2OCO[C@H]2B1, barrier 12.6 ± 0.7 kcal/mol
* ClC1=C(Cl)B1C1COCO1, barrier 27.8 ± 0.7 kcal/mol  (addition)
* C=COCOB1C(Cl)=C1Cl, barrier 48.1 ± 0.8 kcal/mol

From C=CC(O)N(S)C#N
* O/C=C/CN=C=NS, barrier 30.1 ± 0.6 kcal/mol  ([3,3] sigmatropic shift)
* O/C=C\CN=C=NS, barrier 31.6 ± 0.6 kcal/mol  ([3,3] sigmatropic shift)
* C=CC=O.N=C=NS, barrier 32.6 ± 0.6 kcal/mol
* C=CC=O.N#CNS, barrier 46.8 ± 0.6 kcal/mol
* N#CN1SCCC1O, barrier 53.3 ± 2.1 kcal/mol
* C=CC(O)N([S-])C#[NH+], barrier 60.7 ± 0.6 kcal/mol  ([1,4] hydrogen shift)
* C=C=CO.N=C=NS, barrier 61.8 ± 0.6 kcal/mol

From C=CSCBr
* C=C.S=CBr, barrier 74.4 ± 2.0 kcal/mol  (loss of ethylene)

From OPOC1CC2=C1C2
* C=C1C/C1=C/OPO, barrier 19.3 ± 0.6 kcal/mol  (ring opening)
* OP1O[C@H]2C[C@]13C[C@H]23, barrier 22.0 ± 0.6 kcal/mol
* C1[C@H]2C[C@]23OPO[C@H]13, barrier 34.1 ± 0.6 kcal/mol

From CC1CSCC(=S)C1
* C=C(S)CC(C)C=S, barrier 53.1 ± 0.6 kcal/mol
* C=CCSCC(=C)S, barrier 54.5 ± 0.6 kcal/mol
* CC(C)CC(=S)C=S, barrier 77.9 ± 2.1 kcal/mol
* C=C(C)CC(=S)CS, barrier 82.4 ± 2.1 kcal/mol

From C=C(C)C(=O)Br.CC(C)C(O)S
* CC(C)[C@H](O)SC[C@H](C)C(=O)Br, barrier 45.4 ± 0.8 kcal/mol  (addition)